Calculated reaction path (gas phase, no zero-point energy; machine-learned potential, ±0.8 kcal/mol)

CCC1(F)CS1 → CC/C(F)=C\S

Start (Å)
C -0.9 -0.8 -1.4
C 0.3 -0.6 -0.4
C 0.2 0.7 0.3
F 0.4 1.7 -0.6
C 0.7 0.9 1.7
S -1.1 1.0 1.6
H -0.8 -0.0 -2.1
H -1.8 -0.8 -0.9
H -0.8 -1.8 -1.9
H 0.2 -1.4 0.4
H 1.2 -0.7 -0.9
H 1.2 1.8 1.8
H 1.2 0.0 2.2

Saddle point (Å), 51.9 kcal/mol above the start
C -0.8 -0.6 -1.4
C 0.4 -0.7 -0.5
C 0.7 0.6 0.2
F 1.2 1.5 -0.5
C 0.3 0.9 1.5
S -1.3 0.3 2.1
H -0.7 0.2 -2.2
H -1.7 -0.3 -0.8
H -1.0 -1.5 -1.9
H 0.2 -1.5 0.3
H 1.3 -1.0 -1.1
H 0.6 1.9 1.8
H 0.9 0.2 2.1

Product (Å), 2.5 kcal/mol from the start
C -0.9 -0.4 -1.6
C 0.3 -0.6 -0.6
C 0.6 0.6 0.1
F 1.2 1.6 -0.6
C 0.4 0.9 1.4
S -0.5 -0.2 2.5
H -0.6 0.4 -2.3
H -1.8 -0.2 -1.1
H -1.0 -1.3 -2.2
H 0.0 -1.4 0.1
H 1.2 -0.9 -1.2
H 0.7 1.9 1.8
H 0.5 -0.3 3.4

Bond lengths, start to saddle to product (Å; atoms in order): C3-S6 1.80, 2.77, 2.71; C5-H13 1.08, 1.11, 2.34; S6-H13 2.49, 2.16, 1.34


C=NC(Cl)=C=C(C)C1(C)CC1 → C/C(=C1/CN=C1Cl)C1(C)CC1 (ring closure (ring of 4))

Start (Å)
C -3.0 0.7 -1.5
N -2.3 0.5 -2.6
C -0.9 0.6 -2.4
Cl -0.1 1.4 -3.7
C -0.2 0.1 -1.4
C 0.4 -0.6 -0.5
C 0.8 -2.0 -0.6
C 0.8 0.1 0.8
C 2.2 -0.2 1.4
C -0.4 0.2 1.8
C 0.2 1.4 1.1
H -2.6 0.9 -0.5
H -4.1 0.6 -1.6
H 1.9 -2.1 -0.7
H 0.4 -2.4 -1.6
H 0.5 -2.6 0.2
H 2.9 0.1 0.7
H 2.3 -1.3 1.5
H 2.3 0.3 2.3
H -0.1 0.1 2.9
H -1.3 -0.2 1.5
H 0.8 2.1 1.7
H -0.4 1.9 0.4

Saddle point (Å), 27.5 kcal/mol above the start
C -2.4 1.0 -1.4
N -2.2 0.4 -2.6
C -0.9 0.3 -2.6
Cl -0.0 0.2 -4.1
C -0.4 0.3 -1.4
C 0.4 -0.4 -0.5
C 1.0 -1.7 -0.9
C 0.6 0.0 0.9
C 1.9 -0.3 1.5
C -0.6 -0.0 1.8
C -0.1 1.3 1.4
H -2.0 2.0 -1.2
H -3.3 0.7 -0.8
H 2.1 -1.6 -0.9
H 0.7 -1.9 -2.0
H 0.7 -2.5 -0.3
H 2.7 0.1 1.0
H 2.0 -1.4 1.5
H 1.9 0.0 2.6
H -0.5 -0.4 2.8
H -1.6 -0.3 1.3
H 0.5 1.9 2.2
H -0.6 1.9 0.7

Product (Å), -15.5 kcal/mol from the start
C -1.0 1.8 -1.4
N -1.0 1.7 -2.9
C -0.6 0.5 -2.8
Cl -0.3 -0.6 -4.1
C -0.4 0.4 -1.4
C 0.1 -0.5 -0.5
C 0.7 -1.8 -0.9
C 0.2 -0.1 0.9
C 1.6 0.2 1.4
C -0.7 -0.8 1.9
C -0.9 0.6 1.6
H -0.3 2.6 -1.1
H -1.9 1.9 -1.0
H 1.8 -1.8 -0.7
H 0.5 -2.0 -1.9
H 0.2 -2.6 -0.3
H 2.0 1.1 0.9
H 2.3 -0.6 1.3
H 1.6 0.4 2.5
H -0.3 -1.1 2.9
H -1.4 -1.5 1.5
H -0.6 1.3 2.4
H -1.8 0.9 1.0

Bond lengths, start to saddle to product (Å; atoms in order): C1-C5 2.87, 2.16, 1.52


C=C=C1SC[BH-]1[O+]1C(O)CC1F → C=C1C2=[S+]C[BH-]2OC(O)CC1F ([1,4] shift of a group)

Start (Å)
C -3.2 0.4 -0.4
C -2.2 0.0 0.3
C -1.2 -0.4 1.0
B 0.2 -1.3 0.8
C 0.7 -1.2 2.3
S -0.8 -0.1 2.8
H -3.1 1.4 -0.9
H -4.1 -0.2 -0.5
H 0.1 -2.3 0.2
H 0.7 -2.1 2.9
H 1.6 -0.6 2.5
O 1.4 -0.7 -2.5
C 0.6 -0.1 -1.5
C 1.0 1.4 -1.3
C 1.3 1.0 0.1
F 2.6 1.2 0.5
O 1.1 -0.4 -0.2
H 1.0 -1.6 -2.6
H -0.4 -0.3 -1.5
H 1.9 1.6 -1.9
H 0.2 2.1 -1.5
H 0.7 1.4 0.9

Saddle point (Å), 43.0 kcal/mol above the start
C -2.6 1.1 -0.0
C -1.8 0.4 0.7
C -1.0 -0.5 1.3
B 0.3 -1.4 0.7
C 0.9 -1.6 2.2
S -0.6 -0.7 2.9
H -2.3 2.0 -0.5
H -3.6 0.9 -0.2
H -0.1 -2.4 0.1
H 1.0 -2.6 2.7
H 1.8 -1.0 2.4
O 1.4 -1.0 -2.4
C 0.6 -0.4 -1.4
C 0.7 1.1 -1.6
C 0.5 1.6 -0.2
F 1.6 2.0 0.4
O 1.1 -0.5 -0.1
H 1.4 -1.9 -2.3
H -0.4 -0.7 -1.5
H 1.7 1.4 -2.0
H -0.1 1.5 -2.3
H -0.4 2.0 0.2

Product (Å), -30.5 kcal/mol from the start
C -2.4 1.2 0.5
C -1.1 0.9 0.5
C -0.6 -0.2 1.2
B 0.4 -1.4 0.6
C 0.9 -1.8 2.2
S -0.5 -0.7 2.7
H -2.8 2.0 -0.1
H -3.2 0.6 1.0
H -0.4 -2.3 0.2
H 0.8 -2.8 2.6
H 1.8 -1.3 2.4
O 1.5 -0.7 -2.6
C 0.7 -0.5 -1.5
C 0.5 1.0 -1.5
C -0.1 1.7 -0.3
F 0.9 2.0 0.6
O 1.4 -1.0 -0.4
H 1.9 -1.6 -2.6
H -0.2 -1.0 -1.7
H 1.5 1.5 -1.7
H -0.1 1.2 -2.4
H -0.5 2.6 -0.6

Changing bonds at start, saddle and product (Å; atoms numbered as listed): C15-O17 1.45, 2.25, 3.06; C2-C15 3.68, 2.77, 1.51